Calculated reactions (gas phase, no zero-point energy; ±0.7 kcal/mol)

**CCC(N)C(=N)NS**
  CC[C@H]1N[C@@]1(N)NS   activation energy 54 kcal/mol
  C/C=C/C(=N)NS.N   activation energy 84 kcal/mol  (loss of ammonia)
  CCC=N.N=CNS   activation energy 106 kcal/mol

**O=C(Br)C(=O)C(O)CCF**
  O=C(Br)C(O)CCF.[C-]#[O+]   activation energy 31 kcal/mol  (loss of carbon monoxide)
  Br.O=C1OC(CCF)C1=O   activation energy 34 kcal/mol  (loss of hydrogen bromide)
  O=C1[C@H](CCF)O[C@@]1(O)Br   activation energy 56 kcal/mol
  O=C=C(O)Br.O=CCCF   activation energy 56 kcal/mol
  O=C1[C@H](CCF)O[C@]1(O)Br   activation energy 57 kcal/mol
  C=CC(O)C(=O)C(=O)Br.F   activation energy 66 kcal/mol  (loss of hydrogen fluoride)
  O.O=C(Br)C(=O)/C=C/CF   activation energy 75 kcal/mol  (loss of water)